Computed barriers and reaction energies (gas phase, electronic energies; relative to separate molecules; ±0.9 kcal/mol)

Clc1cs[nH:2]c1=[O:1].F[C:3]1=[N:4]OCS1>>F[C:3]1([O:1]c2c(Cl)cs[n:2]2)SCO[NH:4]1
broken N2–H5; formed O1–C3, H5–N4
ΔE -13 kcal/mol; Ea = 16 kcal/mol